Calculated reaction energies (electronic energies, gas phase; reactants and products apart; closed-shell steps only; ±0.03 eV)

{
 "reactant": "NC(=O)CC(=O)O.O=CO",
 "reactions_ev": [
  {
   "product": "NC(O)(CC(=O)O)OC=O",
   "reaction_energy": 0.24,
   "type": "addition"
  },
  {
   "product": "N/C(=C\\C(=O)O)OC(O)O",
   "reaction_energy": 0.56,
   "type": "addition"
  }
 ]
}

{
 "reactant": "CC1(C)OCC1=C=N",
 "reactions_ev": [
  {
   "product": "C=C=C=N.CC(C)=O",
   "reaction_energy": 0.58,
   "type": "retro-[2+2] cycloaddition"
  },
  {
   "product": "CC1(C)OCC12C=N2",
   "reaction_energy": 0.58
  },
  {
   "product": "CC(C)=C(C#N)CO",
   "reaction_energy": -1.61
  }
 ]
}